Calculated reaction path (electronic energies, gas phase; ±2 kJ/mol)

C#CCNC(=S)NCl → C#CCN/C(S)=N\Cl ([1,3] hydrogen shift)

13
reactant, positions in Å
N -0.17 -0.22 0.12
C -0.94 -0.02 1.19
S -1.89 1.31 1.45
N -0.99 -1.05 2.12
C -0.10 0.73 -0.97
C 1.05 0.43 -1.82
C 2.00 0.17 -2.51
Cl 0.35 -2.12 2.25
H 0.38 -1.06 0.06
H -1.26 -0.71 3.03
H -0.02 1.73 -0.55
H -1.02 0.70 -1.55
H 2.84 -0.04 -3.13

13
transition state, 128 kJ/mol above the reactant
N -0.03 -0.29 0.14
C -0.76 -0.16 1.23
S -1.84 1.12 1.66
N -0.82 -0.98 2.27
C -0.11 0.64 -0.98
C 1.06 0.49 -1.84
C 2.02 0.33 -2.55
Cl 0.18 -2.40 2.24
H 0.53 -1.13 0.04
H -1.67 -0.09 2.79
H -0.15 1.65 -0.58
H -1.02 0.47 -1.56
H 2.86 0.21 -3.18

13
product, 32 kJ/mol relative to the reactant
N 0.10 -0.30 0.23
C -0.68 -0.33 1.33
S -1.77 1.04 1.54
N -0.72 -1.23 2.26
C -0.08 0.63 -0.87
C 1.02 0.49 -1.81
C 1.93 0.34 -2.59
Cl 0.39 -2.53 1.96
H 0.64 -1.14 0.06
H -2.22 0.57 2.71
H -0.09 1.65 -0.48
H -1.02 0.46 -1.39
H 2.74 0.21 -3.27

Bond lengths, start to saddle to product (Å; atoms in order): N4–H10 1.01, 1.33, 2.38; S3–H10 2.65, 1.66, 1.34